Computed reactions, easiest found (electronic energies, gas phase; products apart; machine-learned potential)

reaction, reaction energy, barrier (kcal/mol)
C=NC(=C)C(P)OC >> COC(P)C1=NCC1  2 ± 1  37 ± 1
C=NC(=C)C(P)OC >> C=N/C(C)=C/P.C=O  5 ± 1  50 ± 1
C=NC(=C)C(P)OC >> C=C=NC.COC=P  22 ± 1  50 ± 1
C=NC(=C)C(P)OC >> C=N[C@]1(C)P[C@H]1OC  -3 ± 1  51 ± 1
C=NC(=C)C(P)OC >> C=N[C@]1(C)P[C@@H]1OC  -1 ± 1  54 ± 2
C=NC(=C)C(P)OC >> C/N=C1/CC1(P)OC  18 ± 1  61 ± 1
C=NC(=C)C(P)OC >> C/N=C1\CCOC1P  -21 ± 1  67 ± 2
CCCOC1(C)N=CC1=C=O >> CCCO/C(C)=N/C=C=C=O  -8 ± 1  16 ± 1
CCCOC1(C)N=CC1=C=O >> CC1=NCC1=C=O.CCC=O  5 ± 1  51 ± 1
CCCOC1(C)N=CC1=C=O >> CCCOC(=O)C1=CN=C1C  5 ± 1  51 ± 1
CCCOC1(C)N=CC1=C=O >> C=C1N=CC1=C=O.CCCO  24 ± 1  77 ± 1